Hydrogen transfer between molecules, calculated barrier and reaction energy (gas phase, electronic energies; relative to separate molecules; products in contact; closed-shell steps only)

barrier, reaction energy in eV
C/C(=C/N[O-])[S+]=O.C1=CCN=C1 | C1=CC[N-]C=1.CC(C[NH+]=O)=S=O | 3.15 ± 0.09 | +3.01 ± 0.10
C1CNCN=N1.O=C=C(F)CP | C1=[N+]=NCCN1.[O-]/C=C(/F)CP | 1.54 ± 0.09 | +0.47 ± 0.09
CC1=CCO1.NCC(=S)CO | CC1=[O+]CC1.NC/C([S-])=C\O | 1.24 ± 0.09 | +0.90 ± 0.09
CNSC(=N)N.OC(S)=C=S | CNSC(N)=[NH2+].OC([S-])=C=S | -0.06 ± 0.03 | -0.28 ± 0.04
C/C(=C/N)N=O.C1S[C@@H]2CO[C@H]12 | C/C(=C/N)[N-]O.C1=[S+][C@@H]2CO[C@H]12 | 1.94 ± 0.10 | +1.22 ± 0.09
CNC=C(C)C.O=C/C(S)=N\O | C/[NH+]=C\C(C)C.O=C/C(S)=N\[O-] | 0.83 ± 0.04 | +0.74 ± 0.04